Lowest calculated barriers found (electronic energies, gas phase; products apart; machine-learned potential)

Reactions of C=CN=C=N/C(C)=C(\F)OC
* C=C/N=C1/N=C(C)C1(F)OC, barrier 181 ± 3 kJ/mol   reaction energy 12 ± 3 kJ/mol
* C=CN=C=NC(C)(C)C(=O)F, barrier 193 ± 9 kJ/mol   reaction energy -146 ± 3 kJ/mol

---

Reactions of C=CC(O/C=C\O)OC(F)(F)F
* O=CC(O)C/C=C/OC(F)(F)F, barrier 146 ± 4 kJ/mol   reaction energy -62 ± 4 kJ/mol
* C/C=C/OC(F)(F)F.O=C=CO, barrier 233 ± 4 kJ/mol   reaction energy 97 ± 4 kJ/mol
* C=C=CO/C=C\O.OC(F)(F)F, barrier 237 ± 4 kJ/mol   reaction energy 124 ± 4 kJ/mol
* FC(F)(F)OC1CCOC=CO1, barrier 273 ± 4 kJ/mol   reaction energy -41 ± 4 kJ/mol
* O[C@@H]1C[C@@H]2[C@H](OC(F)(F)F)O[C@@H]21, barrier 359 ± 4 kJ/mol   reaction energy 11 ± 4 kJ/mol

---

Reactions of CCC(=O)/C(F)=C\O
* CC/C(O)=C(\F)C=O, barrier 25 ± 2 kJ/mol   reaction energy 6 ± 2 kJ/mol
* CC.O=C=C(F)C=O, barrier 304 ± 2 kJ/mol   reaction energy 160 ± 2 kJ/mol

---

Reactions of CC(=O)C1=C(C)C(N)S1
* CC(=O)C(=S)/C(C)=C/N, barrier 41 ± 3 kJ/mol   reaction energy -36 ± 3 kJ/mol
* C=C1/C(=C(/C)O)SC1N, barrier 164 ± 3 kJ/mol   reaction energy 39 ± 3 kJ/mol
* CC(=O)C(=S)C(C)C=N, barrier 234 ± 3 kJ/mol   reaction energy 2 ± 3 kJ/mol